Calculated reactions (electronic energies, gas phase; relative to separate molecules)

reactant: CC=[C:1]=N/C=[CH:2]/P(C)Cl
product: C/C=[C:1]1/N=C[CH:2]1P(C)Cl
bonds: formed C1–C2
barrier: 37.8 ± 0.6 kcal/mol

reactant: CP(Cl)/[CH:2]=C/N=C=[CH:1]C
product: CP(Cl)[CH2:2]/C=N\C#[C:1]C
bonds: broken C1–H3; formed C2–H3
barrier: 54.2 ± 0.7 kcal/mol

reactant: CC=C=N/C=C/[P:1]([CH3:2])[Cl:3]
product: CC=C=N/C=C/[P:1]=[CH2:2].[ClH:3]
bonds: broken P1–Cl3, C2–H4; formed Cl3–H4
barrier: 60.5 ± 0.6 kcal/mol

reactant: CP(Cl)/[CH:3]=C/N=[C:2]=[CH:1]C
product: CP(Cl)[CH:3]1C=N[CH:2]=[C:1]1C
bonds: broken C1–H4; formed C1–C3, C2–H4
barrier: 64.7 ± 0.6 kcal/mol

reactant: CC=C=N/C=[CH:1]/[P:2](C)[Cl:3]
product: CC=C=NC=[C:1]=[P:2]C.[ClH:3]
bonds: broken C1–H4, P2–Cl3; formed Cl3–H4
barrier: 74.1 ± 0.6 kcal/mol

---

reactant: CCC(C)(C)C(C)[O:1][CH2:2][OH:3]
product: CCC(C)(C)C(C)[OH:1].[CH2:2]=[O:3]
bonds: broken O1–C2, O3–H4; formed O1–H4
barrier: 47.5 ± 0.4 kcal/mol

reactant: CCC(C)(C)[CH:1](C)[O:2][CH2:3]O
product: CCC(C)(C)[CH2:1]C.O[CH:3]=[O:2]
bonds: broken C1–O2, C3–H4; formed C1–H4
barrier: 89.5 ± 2.0 kcal/mol

reactant: CC[C:1](C)(C(C)OC[OH:3])[CH3:2]
product: CC[C@H:1](C)[C@@H](C)OC[O:3][CH3:2]
bonds: broken C1–C2, O3–H4; formed C1–H4, C2–O3
barrier: 110.1 ± 0.5 kcal/mol

---

reactant: O=P(OCCF)([OH:1])[OH:2]
product: O=P(OCCF)([O-:1])[OH2+:2]
bonds: broken O1–H3; formed O2–H3
barrier: 46.1 ± 0.6 kcal/mol

reactant: OP(O)([O:2][CH2:1][CH2:4]F)=[O:3]
product: F[CH:4]=[CH2:1].OP(O)(=[O:2])[OH:3]
bonds: broken C1–O2, C4–H5; formed O3–H5
barrier: 50.5 ± 0.6 kcal/mol

reactant: O[P:1](O)(OC[CH2:3]F)=[O:2]
product: O[P:1]1(O)([OH:2])OC[CH:3]1F
bonds: broken C3–H4; formed P1–C3, O2–H4
barrier: 57.8 ± 0.6 kcal/mol

reactant: O[P:2](O)(O[CH2:1]CF)=[O:3]
product: O[P:2]1(O)([OH:3])O[CH:1]1CF
bonds: broken C1–H4; formed C1–P2, O3–H4
barrier: 62.8 ± 0.6 kcal/mol

reactant: OP(OC[CH2:3][F:4])(=[O:1])[OH:2]
product: OP1(=[O:2])OC[CH2:3][O:1]1.[FH:4]
bonds: broken O2–H5, C3–F4; formed O1–C3, F4–H5
barrier: 65.4 ± 0.6 kcal/mol

reactant: O=P(O)(O)O[CH2:1][CH2:2][F:3]
product: O=P(O)(O)O[CH:1]=[CH2:2].[FH:3]
bonds: broken C1–H4, C2–F3; formed F3–H4
barrier: 68.3 ± 0.6 kcal/mol

---

reactant: COP(O)(=[O:1])[OH:2].c1c[cH:3][cH:4]o1
product: COP(O)([O:1][CH:3]1C=CO[CH2:4]1)=[O:2]
bonds: broken O2–H5; formed O1–C3, H5–C4
barrier: 30.1 ± 0.8 kcal/mol

reactant: CO[P:1](O)(O)=[O:2].c1c[cH:4]o[cH:3]1
product: CO[P:1]1(O)(O)[O:2][CH:4]2C=C[CH:3]1O2
bonds: formed P1–C3, O2–C4
barrier: 52.7 ± 0.8 kcal/mol

reactant: CO[P:1](O)(O)=[O:2].c1c[cH:3][o:4]c1
product: CO[P:1]1(O)(O)[O:2][CH:3]=CC=C[O:4]1
bonds: broken C3–O4; formed P1–O4, O2–C3
barrier: 78.1 ± 0.8 kcal/mol